[R]CS(=O)(=O)Cl with methyl vinyl ether (addition): calculated barriers against R (gas phase, no zero-point energy; relative to separate molecules; lowest routes found; from a machine-learned potential, ±0.8 kcal/mol)

R = 4-(trifluoromethyl)phenyl: C=COC.O=S(=O)(Cl)Cc1ccc(C(F)(F)F)cc1 → COC(C)OS(=O)(Cl)=Cc1ccc(C(F)(F)F)cc1

R,barrier / kcal/mol,reaction energy / kcal/mol
silyl,35,17
difluoromethyl,36,19
oxiranyl,38,21
isopropenyl,39,21
propargyl,42,24
4-(trifluoromethyl)phenyl,42,20
carboxymethyl,44,24